Calculated relative energies of isomers, kJ/mol (gas phase, electronic energies; best shapes found; machine-learned potential, ±3 kJ/mol)

CC1CN=C1SN < C=N/C(=C/C)SN < C=N[C-](CC)[S+]=N
0, 10, 71

CC1=N[C@H]2CC[C@]1(C)O2 < C=C/C=N/C(C)C(C)=O < C=CC1NC(C)=C(C)O1 < C=C/C=[NH+]/C(C)=C(/C)[O-] < CC1=C(C)N2[C@H](C)[C@H]2O1 < C=C1N[C@H]2O[C@]1(C)[C@H]2C < C=C=C(C)NC(O)C=C
0, 73, 89, 97, 123, 129, 188